Addition, calculated barrier and reaction energy (gas phase, no zero-point energy; relative to separate molecules; closed-shell steps only; machine-learned potential)

(barrier, reaction energy; eV)
CC1=C(Cl)P1C.S=C1NOCO1 | CP1[C@H](Cl)[C@@]1(C)SC1=NOCO1 | 0.74 ± 0.04 | -1.39 ± 0.04
C=C=C(N)O.C=CONC=O | C=C(C(=N)O)C(C)ONC=O | 0.88 ± 0.03 | -2.43 ± 0.03
C/C(Br)=N\CN.CC(=O)SC#N | C=C(OC(C)(Br)NCN)SC#N | 1.07 ± 0.04 | 0.29 ± 0.04
C=C(O)N1CO1.O=NC1OC1=S | O=N[C@H]1O[C@H]1SCC(=O)N1CO1 | 1.10 ± 0.04 | -1.36 ± 0.04
CC1=CP1CO.O=C/C(Cl)=N\O | C=C1[C@H]([C@H](O)/C(Cl)=N\O)P1CO | 1.21 ± 0.04 | -0.98 ± 0.04
C#CC(S)Cl.CC1CC=NP1 | C[C@H]1C[C@@H](C=C=C(S)Cl)NP1 | 1.30 ± 0.03 | -1.10 ± 0.03
CCSCO.CN=S | CCSCOSNC | 1.37 ± 0.09 | -1.15 ± 0.09
C=C(Cl)C(C)Cl.CC1C=CCO1 | C[C@H]1OC=C[C@@H]1[C@](C)(Cl)[C@H](C)Cl | 1.68 ± 0.04 | -1.38 ± 0.04
C1=CCCC1.C=C(O)C(F)F | OC(CC1CCCC1)=C(F)F | 1.76 ± 0.03 | -0.63 ± 0.03
C=C1C[C@H]2O[C@@H]12.CCNC(=O)F | CC/N=C(/F)OC[C@@H]1C[C@H]2O[C@@H]12 | 2.63 ± 0.04 | 0.33 ± 0.04